Computed reactant, transition state and product (gas phase, no zero-point energy; ±0.6 kcal/mol)

CS(=O)c1ccc(N)s1 → [CH2-][S+](O)c1ccc(N)s1 ([1,3] hydrogen shift)

16
reactant, positions in Å
C 0.9 -0.8 0.4
C -0.2 -1.6 0.9
C -1.3 -0.9 1.1
S -1.2 0.7 0.5
C 0.5 0.5 0.1
N -2.6 -1.4 1.5
S 1.6 1.8 -0.4
C 1.0 1.9 -2.1
O 2.9 1.1 -0.5
H 1.9 -1.1 0.3
H -0.0 -2.6 1.2
H -3.1 -0.8 2.1
H -2.5 -2.3 1.9
H 1.6 2.6 -2.6
H 1.1 0.9 -2.6
H -0.1 2.1 -2.1

16
transition state, 51 kcal/mol above the reactant
C 0.8 -0.8 0.4
C -0.2 -1.6 1.0
C -1.4 -0.8 1.2
S -1.2 0.8 0.5
C 0.5 0.5 0.1
N -2.6 -1.2 1.6
S 1.5 1.7 -0.6
C 1.0 1.8 -2.2
O 2.8 0.9 -1.0
H 1.8 -1.2 0.2
H -0.2 -2.6 1.3
H -3.1 -0.5 2.2
H -2.6 -2.1 2.1
H 1.1 2.9 -2.6
H 2.3 1.0 -2.1
H -0.0 1.4 -2.4

16
product, 28 kcal/mol relative to the reactant
C 0.9 -0.8 0.4
C -0.1 -1.6 1.0
C -1.3 -0.9 1.0
S -1.1 0.7 0.3
C 0.5 0.4 -0.0
N -2.6 -1.3 1.4
S 1.5 1.7 -0.7
C 0.5 2.4 -1.7
O 2.8 0.7 -1.3
H 2.0 -1.2 0.3
H -0.0 -2.6 1.4
H -3.1 -0.6 1.9
H -2.5 -2.2 2.0
H 0.8 3.4 -2.0
H 2.4 0.1 -1.9
H -0.2 1.8 -2.3

Changing bonds at start, saddle and product (Å; atoms numbered as listed): C8-H15 1.09, 1.55, 3.00; O9-H15 2.76, 1.20, 0.97